Calculated reactions and barriers (gas phase, no zero-point energy; products apart; closed-shell steps only)

CCCC1=C[N:1](P)[O:2]1 → CCCC(/C=[N:1]/P)=[O:2] (ring opening): broken N1-O2; ΔE = -58.0 ± 0.6 kcal/mol, barrier 14.4 ± 2.1 kcal/mol

CCC[C:1]1=[CH:2]N(P)O1 → CCC[CH:1]1ON(P)[C:2]1 ([1,2] hydrogen shift): broken C2-H3; formed C1-H3; ΔE = 30.0 ± 0.6 kcal/mol, barrier 62.2 ± 0.6 kcal/mol

CC[CH2:1][C:2]1=CN(P)[O:3]1 → CC/[CH:1]=[CH:2]\C=[N+](\P)[O-:3] (rearrangement): broken C1-H4, C2-O3; formed C2-H4; ΔE = -12.2 ± 0.6 kcal/mol, barrier 64.6 ± 0.6 kcal/mol

* * *

CCC(C)([SH:1])[N:2](C)C → CCC(C)([S-:1])[NH+:2](C)C ([1,3] hydrogen shift): broken S1-H3; formed N2-H3; ΔE = 17.0 ± 0.6 kcal/mol, barrier 28.6 ± 0.6 kcal/mol

CC[C:1](N(C)C)([CH3:2])[SH:3] → CC[C:1](N(C)C)=[S:3].[CH4:2] (loss of methane): broken C1-C2, S3-H4; formed C2-H4; ΔE = 0.6 ± 0.6 kcal/mol, barrier 80.0 ± 0.6 kcal/mol

CN(C)[C:2](S)([CH2:1]C)[CH3:3] → CN(C)/[C:2](S)=[CH:1]/C.[CH4:3] (loss of methane): broken C1-H4, C2-C3; formed C3-H4; ΔE = 17.8 ± 0.6 kcal/mol, barrier 98.8 ± 0.6 kcal/mol

* * *

C(=C/[C:2]#[N:1])/O[NH2:3] → c1c[c:2](=[NH:1])[nH:3]o1 (rearrangement): broken N3-H4; formed N1-H4, C2-N3; ΔE = -6.8 ± 0.4 kcal/mol, barrier 61.0 ± 0.4 kcal/mol